Ring closure (ring of 5), calculated barrier and reaction energy (gas phase, electronic energies; from a machine-learned potential)

barrier, reaction energy in kJ/mol
[O-]OCOc1ccccc1>>C1=CC2(C=C[CH-]1)OCOO2  53 ± 2  50 ± 2
C#CCCO[O-]>>[CH-]=C1CCOO1  46 ± 1  12 ± 1
C#COC=C=O>>O=C1C=[C-][O+]=C1  104 ± 9  33 ± 8
COc1ccc(CO[O-])cc1>>COC1=CC2OOCC2=C[CH-]1  79 ± 2  74 ± 2
[O-]OCc1ccccc1>>C1=C[C-]2COOC2C=C1  88 ± 2  85 ± 2
Nc1ccc(CO[O-])cc1>>NC1=CC2OOC[C-]2C=C1  76 ± 3  75 ± 3